Loss of carbon monoxide, calculated reaction energy and barrier (electronic energies, gas phase; products apart; closed-shell steps only; from a machine-learned potential)

(reaction energy, barrier; eV)
CC[C@@H]1C(=O)O[C@@]1(P)CC → CC[C@@H]1O[C@@]1(P)CC.[C-]#[O+]: 1.23 ± 0.03, 3.82 ± 0.03
O=C1CC=CCC1=O → O=C1CC=CC1.[C-]#[O+]: -0.06 ± 0.01, 2.52 ± 0.02
C=CCC(Br)(SC=O)C(C)C → C=CCC(S)(Br)C(C)C.[C-]#[O+]: 0.19 ± 0.03, 2.46 ± 0.03
CC1(C(=O)C(=O)F)CC1 → CC1(C(=O)F)CC1.[C-]#[O+]: -0.24 ± 0.03, 1.82 ± 0.03
O=COC1CCCC1=O → O=C1CCCC1O.[C-]#[O+]: 0.39 ± 0.02, 2.83 ± 0.02
N#CC1(O)CCC1=O → CCC(=O)C#N.[C-]#[O+]: -0.45 ± 0.02, 3.20 ± 0.02
NOC1CCC(=O)[SiH2]C1=O → N[SiH2]C(=O)CCC=O.[C-]#[O+]: -2.37 ± 0.03, 1.69 ± 0.03
O=C1N=C=CCC1O → N#CCCC=O.[C-]#[O+]: -1.77 ± 0.03, 1.32 ± 0.03
C=C(O)CC(=O)F → C=C(O)CF.[C-]#[O+]: 0.92 ± 0.02, 4.06 ± 0.02